Partners for COC(=O)CS(C)=O: lowest computed barriers found (gas phase, no zero-point energy; reactants and products apart; closed-shell steps only)

| partner | products | barrier (kcal/mol) | reaction energy (kcal/mol) |
|---|---|---|---|
| water | COC(O)(O)CS(C)=O | 45 ± 1 | -2 ± 1 |
| nitrone | C=NC.COC(=O)CS(C)(=O)=O | 78 ± 2 | -45 ± 1 |
| hydrogen cyanide | CO/C([O-])=C/[S+](C)OC=N | 44 ± 1 | 8 ± 1 |
| methylamine | CNC(O)(CS(C)=O)OC | 39 ± 1 | 1 ± 1 |
| hydrogen fluoride | COC(O)(F)CS(C)=O | 35 ± 1 | -3 ± 1 |